Ring opening, calculated (electronic energies, gas phase; ±0.6 kcal/mol)

barrier, reaction energy in kcal/mol
CONC1=COC1CBr → CON/C(C=O)=C\CBr: 27.4, -29.9
CB(C#CN)C1C=C1N → C/[B-](C#CN)=C\C=C=[NH2+]: 27.6, -1.6
NCC1=C(CBr)OC1 → C=C(CN)C(=O)CBr: 28.6, -25.4
CONC1=COC1CBr → CON/C(C=O)=C/CBr: 28.7, -28.6
C#CC1C(=O)C2=C(CC2)N1C → C#CC1C(=O)C(=C)C(=C)N1C: 34.1, -17.1
NC12CC=C1N=C=NC2 → C=CC1=C(N)CN=C=N1: 35.1, -15.2